Calculated reactions, lowest barriers found (electronic energies, gas phase; relative to separate molecules; products apart, ions in contact; closed-shell steps only)

reaction, reaction energy, barrier (kJ/mol)
BO.C#CCCOCOC>>COCOCC/C=C/BO,-195 ± 3,74 ± 3
BO.C#CCCOCOC>>C=C(BO)CCOCOC,-214 ± 3,78 ± 3
BO.C#CCCOCOC>>C#CCC(BO)OCOC.[H][H],24 ± 3,183 ± 3
BO.C#CCCOCOC>>C#CCC.COCOBO,-217 ± 3,243 ± 3
BO.C#CCCOCOC>>CO/C=C1/CC[O+]([BH2-]O)C1,-147 ± 3,326 ± 9
BC.COCOCc1ccc(F)cc1>>CB[C@H]1C=C(F)C=C[C@@H]1COCOC,2 ± 4,74 ± 4
BC.COCOCc1ccc(F)cc1>>CBC1C=C(F)CC=C1COCOC,-4 ± 4,176 ± 4
BC.COCOCc1ccc(F)cc1>>CB[C@@]1(F)C=C[C@H](COCOC)C=C1,11 ± 4,179 ± 4
BC.COCOCc1ccc(F)cc1>>CBC1C=C(COCOC)CC=C1F,-10 ± 4,182 ± 4
BC.COCOCc1ccc(F)cc1>>BCC1C=C(F)CC=C1COCOC,48 ± 4,244 ± 4
BC.COCOCc1ccc(F)cc1>>C[BH2-][O+]1COC[C@H]2C=CC(F)=C[C@@H]2C1,4 ± 4,467 ± 4
CC(CCCCl)NO>>CC(=N)CCCCl.O,-118 ± 2,255 ± 2
CC(CCCCl)NO>>C=CCC(C)NO.Cl,81 ± 2,267 ± 2
CC(CCCCl)NO>>C=CCCCCl.NO,94 ± 2,326 ± 2
CC(CCCCl)NO>>CC(O)NCCCCl,-132 ± 2,348 ± 2
CC(CCCCl)NO>>C/C=N/O.CCCCl,38 ± 2,412 ± 2
CC(CCCCl)NO>>C/C=N\O.CCCCl,38 ± 2,421 ± 2
CC(CCCCl)NO>>CCCCCCl.N=O,126 ± 2,446 ± 2
COCOCBr>>Br.C1COCO1,16 ± 2,277 ± 2
COCOCBr>>Br.COC1CO1,98 ± 2,314 ± 2
COCOCBr>>C=[O+][CH-]Br.CO,294 ± 2,330 ± 2
COCOCBr>>C=O.C=O.CBr,107 ± 2,336 ± 2
COCOCBr>>C=O.COCBr,61 ± 2,340 ± 2
COCOCBr>>C=O.C=[O+]C.[Br-],331 ± 9,358 ± 9
COCOCBr>>C.O=COCBr,-56 ± 2,375 ± 9
CCC(C)NC#CCN>>C=CCC.N=C=CCN,40 ± 3,207 ± 3
CCC(C)NC#CCN>>C/C=C\C.N=C=CCN,34 ± 3,211 ± 3
CCC(C)NC#CCN>>C=C=C=NC(C)CC.N,58 ± 3,221 ± 3
CCC(C)NC#CCN>>CCC(C)/N=C\[C-]1C[NH2+]1,160 ± 3,311 ± 3
CCC(C)NC#CCN>>C.CC/C=N/C#CCN,62 ± 3,376 ± 9
CCC(C)NC#CCN>>C/C=N\C#CCN.CC,72 ± 3,410 ± 3
C=C1OCC1(P)C=O>>C[C@]12OC[C@@]1(C=O)P2,3 ± 2,222 ± 2
C=C1OCC1(P)C=O>>C=C(P)C=O.C=C=O,19 ± 2,241 ± 3
ON1CN=C=CC(Br)C1>>N#C[C@H]1CN(O)C[C@@H]1Br,-193 ± 3,87 ± 3
ON1CN=C=CC(Br)C1>>[C-]#[N+]CN(O)CC(=C)Br,-29 ± 3,263 ± 3
CC(=O)/C=C/C(S)C=O>>C/C(O)=C/[C@H]1S[C@@H]1C=O,14 ± 3,142 ± 3
CC(=O)/C=C/C(S)C=O>>CC(=O)/C=C/[C@H]1S[C@H]1O,17 ± 3,161 ± 3
CC(=O)/C=C/C(S)C=O>>CC(O)=C=CC(S)C=O,104 ± 3,286 ± 3
CC(=O)/C=C/C(S)C=O>>C=O.CC(=O)/C=C/C=S,103 ± 3,291 ± 3
CC(=O)/C=C/C(S)C=O>>C/C(O)=C/[C@H]1C(=O)[C@@H]1S,109 ± 3,321 ± 3
CC(C)/C=C/C(C=O)C(N)=O>>CC(C)/C=C/C=C/O.N=C=O,82 ± 3,168 ± 3
CC(C)/C=C/C(C=O)C(N)=O>>CC(C)/C=C/C(C=O)=C(\N)O,-3 ± 3,221 ± 3
CC(C)/C=C/C(C=O)C(N)=O>>CC(C)C/C=C(\C=O)C(N)=O,-25 ± 3,285 ± 3
CC(C)/C=C/C(C=O)C(N)=O>>CC(C)[C@H]1C[C@@H](C=O)C(=N)O1,5 ± 3,327 ± 3
CC(C)/C=C/C(C=O)C(N)=O>>CC(C)/C=C/CC=O.N=C=O,67 ± 3,345 ± 3
C#[N+][O-].COCOCB(O)O>>COCOCB(O)O/C=N\O,-99 ± 3,141 ± 3
C#[N+][O-].COCOCB(O)O>>COCOCB(O)O.[C-]#[N+]O,61 ± 3,149 ± 3
C#[N+][O-].COCOCB(O)O>>[CH]N(COCOC)OB(O)O,-25 ± 3,249 ± 3
CC=C=C(O)SC(N)CN>>C/C=C/C(O)=S.N=CCN,-50 ± 3,113 ± 3
CC=C=C(O)SC(N)CN>>C/C=C/C(O)=S.N/C=C/N,-41 ± 3,147 ± 3
CC=C=C(O)SC(N)CN>>C/C=C/C(=O)SC(N)CN,-146 ± 3,157 ± 3
CC[C@]1([C@@H](N)CCl)CN1>>[CH2-]/[NH+]=C(/CC)C(N)CCl,104 ± 3,231 ± 3
CC[C@]1([C@@H](N)CCl)CN1>>C=C(N)C1(CC)CN1.Cl,50 ± 3,262 ± 3
CC[C@]1([C@@H](N)CCl)CN1>>CC/C(=N/C)C(N)CCl,-26 ± 3,290 ± 3
CC[C@]1([C@@H](N)CCl)CN1>>CC/C(CN)=C(/N)CCl,-45 ± 3,295 ± 3
CC[C@]1([C@@H](N)CCl)CN1>>CCC1(C=N)CN1.CCl,80 ± 3,344 ± 9
CC[C@]1([C@@H](N)CCl)CN1>>CC.NC(CCl)C1=NC1,124 ± 3,445 ± 3